Computed activation energies (gas phase, electronic energies; relative to separate molecules; closed-shell steps only; machine-learned potential, ±0.6 kcal/mol)

Reactions of C[C@@H]1N(C)[C@@H](C)C1(N)C#N
  CCN(C)C(C)C(=N)C#N   barrier 92.3 kcal/mol

* * *

Reactions of C#CC(=O)CC1(N)CS1
  C#CC(=O)CC(=N)CS   barrier 30.1 kcal/mol
  C#CC(=O)/C=C(/N)CS   barrier 35.4 kcal/mol
  C#CC(=O)CC(N)C=S   barrier 39.8 kcal/mol
  C#CC(=O)C/C(N)=C\S   barrier 42.8 kcal/mol
  C#C/C(O)=C/C1(N)CS1   barrier 54.5 kcal/mol
  O=C1C=CNC2(CS2)C1   barrier 81.4 kcal/mol

* * *

Reactions of CNN(SN)C(C)CS
  C=CCS.CNNSN   barrier 80.9 kcal/mol
  C=S.CCN(NC)SN   barrier 81.7 kcal/mol

* * *

Reactions of CN=C=NOC.Cc1ccns1
  C/N=C(/[N-]OC)[n+]1ccc(C)s1   barrier 21.1 kcal/mol  (addition)
  C=N/C(=N\OC)[C@@H]1C=NS[C@H]1C   barrier 38.5 kcal/mol  (addition)
  C=N/C(=N\OC)C1C=C(C)SN1   barrier 43.6 kcal/mol  (addition)